Retro-[4+2] cycloaddition, calculated barrier and reaction energy (gas phase, electronic energies; products apart; closed-shell steps only; machine-learned potential)

(barrier, reaction energy; kcal/mol)
CC[C@@H]1N[C@]2(C)C=N[C@H]1C2 → CC1=CN=CC1.CCC=N: 44.9 ± 0.7, +21.0 ± 0.7
CC1=NN(C)C(C)OC1 → C=C(C)/N=N/C.CC=O: 46.4 ± 0.6, +24.4 ± 0.6
CC(=O)C1=C=C(C)OCC1 → C=C(C#CC)C(C)=O.C=O: 39.8 ± 0.5, +11.8 ± 0.4
CC(=O)C1=C=C(C)OCC1 → C=C.CC(=O)C#CC(C)=O: 37.1 ± 0.4, +12.1 ± 0.4
CC1=C[C@@H](S)CC[C@H]1C → C/C=C(C)/C=C/S.C=C: 66.4 ± 0.7, +44.2 ± 0.6
C=NC1=CCCCO1 → C=C.C=CC(=O)N=C: 52.3 ± 0.6, +26.2 ± 0.6
CC1=NCCSC1O → C=N/C(C)=C/O.C=S: 51.1 ± 0.6, +45.6 ± 0.6
C=C1C=C=CCO1 → C#CC=C.C=C=O: 32.2 ± 0.3, +0.2 ± 0.3
C=C1C=C=CCO1 → C#CC=C=C.C=O: 46.6 ± 0.3, +21.2 ± 0.3
BOC1=CCOCO1 → BOC(=O)C=C.C=O: 29.7 ± 0.6, +6.1 ± 0.6
CC1=NOCCC1F → C/C(=C\F)N=O.C=C: 65.7 ± 0.6, +48.3 ± 0.6
C/C=N/C1(C)CSC=C=C1N → C=C(C)/N=C/C.NC#CC=S: 48.4 ± 0.8, +26.4 ± 0.8